Easiest reactions found, calculated (electronic energies, gas phase; products in contact; from a machine-learned potential)

From C[Si](C)(C)/C=C(\[O-])CC(F)F

| product | barrier (kJ/mol) | reaction energy (kJ/mol) |
|---|---|---|
| C[Si](C)(C)/C=C(\O)[CH-]C(F)F | 199 ± 3 | 101 ± 3 |

* * *

From C=CCC/C([O-])=C/N

| product | barrier (kJ/mol) | reaction energy (kJ/mol) |
|---|---|---|
| C=CCC/C(O)=C/[NH-] | 96 ± 2 | 70 ± 2 |

* * *

From C/C([O-])=C\Cl

| product | barrier (kJ/mol) | reaction energy (kJ/mol) |
|---|---|---|
| CC=C=O.[Cl-] | 186 ± 8 | -79 ± 2 |
| [CH2-]/C(O)=C\Cl | 210 ± 1 | 124 ± 1 |
| C/C(O)=[C-]\Cl | 223 ± 2 | 126 ± 2 |

* * *

From C=C([O-])CC1CCC1

| product | barrier (kJ/mol) | reaction energy (kJ/mol) |
|---|---|---|
| C=C1CC(C[CH2-])CO1 | 215 ± 2 | 157 ± 2 |
| C=C1CC(CC[CH2-])O1 | 255 ± 2 | 231 ± 2 |
| C1=CCC1.C=C([CH2-])O | 265 ± 1 | 229 ± 1 |
| C=C1C[CH-]CCCO1 | 296 ± 1 | 174 ± 8 |
| C=C=O.C=CCC[CH2-] | 306 ± 1 | 275 ± 9 |